Calculated reactions, lowest barriers found (gas phase, no zero-point energy; relative to separate molecules; from a machine-learned potential)

{"reactant": "C=CC(=C)C.CSCC(=O)Cl", "reactions_kj_mol": [{"product": "C=CC(=C)CC(O)(Cl)CSC", "barrier": 127, "reaction_energy": -34, "error": 3, "type": "addition"}, {"product": "C=CC(C)(C)O/C(Cl)=C\\SC", "barrier": 149, "reaction_energy": 23, "error": 3, "type": "addition"}]}

{"reactant": "C=C(C)CC(=O)Cl.C=CC(=C)C", "reactions_kj_mol": [{"product": "C=C(C)CC1(Cl)CC(C)=CCO1", "barrier": 122, "reaction_energy": -81, "error": 4, "type": "[4+2] cycloaddition"}, {"product": "C=CC(C)(C)C/C(C)=C/C(=O)Cl", "barrier": 139, "reaction_energy": -88, "error": 4, "type": "addition"}]}

{"reactant": "C#CCC(=O)Cl.C=CC(=C)C", "reactions_kj_mol": [{"product": "CC1=CCC=C(CC(=O)Cl)C1", "barrier": 103, "reaction_energy": -262, "error": 3, "type": "[4+2] cycloaddition"}, {"product": "C#CCC(O)(Cl)CC(C)=C=C", "barrier": 179, "reaction_energy": 9, "error": 3, "type": "addition"}, {"product": "C/C=C(/C)CC=C=CC(=O)Cl", "barrier": 183, "reaction_energy": -116, "error": 9, "type": "addition"}]}

{"reactant": "C=CC(=C)C.O=C(O)CCC(=O)Cl", "reactions_kj_mol": [{"product": "CC1=CCOC(Cl)(CCC(=O)O)C1", "barrier": 123, "reaction_energy": -78, "error": 4, "type": "[4+2] cycloaddition"}]}